Addition, calculated (electronic energies, gas phase; relative to separate molecules; closed-shell steps only)

(reaction energy, barrier; kcal/mol)
NCCS.c1c[nH]cn1 → NCCSC1CNC=N1: 1 ± 1, 52 ± 1
CN=[N+]=[N-].[SiH4] → CN([SiH3])[NH+]=[N-]: -1 ± 1, 38 ± 1
Br.OB(O)CS → O[B-]([OH2+])(Br)CS: 9 ± 1, 19 ± 1
CC(=O)CS.c1ccoc1 → CC(=O)CSC1C=COC1: -6 ± 1, 44 ± 1
C=CC(=C)C.CP(C)CS → C=C(C)CCCP(C)CS: -18 ± 1, 86 ± 1
C/C=N/C#CBr.O=C=C=C=CS → CC=[N+]=C=C(Br)/C(C#C[O-])=C/S: -8 ± 2, 13 ± 1